Computed barriers and reaction energies (gas phase, electronic energies; relative to separate molecules; products apart, ions in contact; closed-shell steps only; from a machine-learned potential)

CC(CS)[N:3]=[CH2:2].CC(S)O[SiH3:1]>>C[C@H](S)O[SiH2:1][N:3]([C@@H](C)CS)[CH3:2]
broken Si1–H4; formed Si1–N3, H4–C2
barrier 43.4 ± 0.8 kcal/mol   ΔE -40.5 ± 0.8 kcal/mol

CC(CS)[N:3]=[CH2:2].[SiH3]OC(S)[CH3:1]>>C[C@@H](CS)[NH:3][CH2:2][CH2:1][C@H](S)O[SiH3]
broken C1–H4; formed C1–C2, H4–N3
barrier 76.3 ± 2.1 kcal/mol   ΔE -16.8 ± 0.8 kcal/mol

CC1=[C:3](S)[CH:4]1C.CCOC1[CH:1]=[N:2]1>>CCO[C@@H]1[C@@H:1]([C:3]2(S)C(C)=[C:4]2C)[NH:2]1
broken C4–H5; formed C1–C3, N2–H5
barrier 18.0 ± 0.8 kcal/mol   ΔE -35.7 ± 0.8 kcal/mol

CC=[C:1]=C(C)O[SiH3:2]>>C/C=[CH:1]/[C-](C)[O+]=[SiH2:2]
broken Si2–H3; formed C1–H3
barrier 38.1 ± 0.5 kcal/mol   ΔE 26.5 ± 2.1 kcal/mol

C[CH:1]=C=[C:2](C)[O:3][SiH3:4]>>C[CH2:1]C#[C:2]C.[O:3]=[SiH2:4]
broken C2–O3, Si4–H5; formed C1–H5
barrier 50.8 ± 0.5 kcal/mol   ΔE 26.9 ± 0.5 kcal/mol

C[CH:1]=C=[C:2](C)[O:3][SiH3]>>C[CH:1](C#[C:2]C)[O:3][SiH3]
broken C2–O3; formed C1–O3
barrier 68.1 ± 0.5 kcal/mol   ΔE 1.7 ± 0.5 kcal/mol

CC(O[SiH3])=[C:2]=C[CH3:1]>>C/C(O[SiH3])=[CH:2]\C=[CH2:1]
broken C1–H3; formed C2–H3
barrier 69.3 ± 0.5 kcal/mol   ΔE -15.2 ± 0.5 kcal/mol

C[C:2](=C=C[CH3:1])[O:3][SiH3]>>C[C:2]#CC=[CH2:1].[SiH3][OH:3]
broken C1–H4, C2–O3; formed O3–H4
barrier 73.5 ± 0.6 kcal/mol   ΔE 14.5 ± 0.5 kcal/mol

C=C[C@@H](C)[C@@H:1](N(C)[NH2:4])[CH2:2][Cl:3]>>C=CC(C)[C:1](N(C)[NH3+:4])=[CH2:2].[Cl-:3]
broken C1–H5, C2–Cl3; formed N4–H5
barrier 62.0 ± 0.7 kcal/mol   ΔE 44.8 ± 0.7 kcal/mol

C=C[C@@H:1](C)[C@H:2](CCl)[N:3](C)N>>C=C/[C:1](C)=[CH:2]/CCl.C[NH:3]N
broken C1–H4, C2–N3; formed N3–H4
barrier 62.5 ± 0.7 kcal/mol   ΔE 15.0 ± 0.7 kcal/mol

C=C[C@@H](C)[C@@H:1](N(C)[NH2:4])[CH2:2][Cl:3]>>C=CC(C)[C:1](N(C)[NH2:4])=[CH2:2].[ClH:3]
broken C1–H5, C2–Cl3, N4–H6; formed Cl3–H6, N4–H5
barrier 70.1 ± 0.7 kcal/mol   ΔE 14.4 ± 0.7 kcal/mol

C[C@@H]([C@H](CCl)N(C)[NH2:3])[CH:2]=[CH2:1]>>C[C@H]1[C@H](CCl)N(C)[NH:3][C@@H:2]1[CH3:1]
broken N3–H4; formed C1–H4, C2–N3
barrier 82.6 ± 0.7 kcal/mol   ΔE -19.9 ± 0.7 kcal/mol

C[C@@H]([C@@H](N(C)N)[CH2:3]Cl)[CH:2]=[CH2:1]>>C[C@H]1[C@@H](N(C)N)[C@H:3](Cl)[C@@H:2]1[CH3:1]
broken C3–H4; formed C1–H4, C2–C3
barrier 94.5 ± 0.7 kcal/mol   ΔE -3.9 ± 0.7 kcal/mol